Calculated reactions, lowest barriers found (gas phase, no zero-point energy; relative to separate molecules; products apart, ions in contact; closed-shell steps only; machine-learned potential)

reaction, barrier, reaction energy (kcal/mol)
CC(Cl)C1=CNO1.O=C=C1C2=NC12>>CC(Cl)C1=C[NH+](C2N=[C-]C2=C=O)O1  1.4 ± 0.9  -6.9 ± 1.0
CC(Cl)C1=CNO1.O=C=C1C2=NC12>>C[C@H](Cl)C1=CN(/C(O)=C2/C3=N[C@@H]32)O1  20.7 ± 0.9  -20.9 ± 0.9
CC(Cl)C1=CNO1.O=C=C1C2=NC12>>C[C@H](Cl)[C@]12ON[C@H]1N1C3=C(C2=O)[C@H]31  25.5 ± 0.9  -4.7 ± 1.0
CC1=C(O)ONCC1>>C=C(C)C(=O)O.C=N  21.5 ± 0.6  -25.8 ± 0.6
CC1=C(O)ONCC1>>CC(=C=O)CCNO  49.4 ± 0.6  11.7 ± 0.6
CO/C=C(\CSN)CC(C)[SiH3]>>C=C(/C=[O+]/C)CC(C)[SiH3].N[S-]  47.1 ± 2.1  45.6 ± 2.1
CCO[C@H]1CC[C@H](O)NC1>>CCOC(CN)CCC=O  42.4 ± 0.7  10.0 ± 0.7
CCO[C@H]1CC[C@H](O)NC1>>CCOC(CC)C/N=C/O  106.5 ± 0.7  6.2 ± 0.7
BrSOC1=CC1.CC(N)(N)S>>C[C@](N)(S)[NH2+][C@]1(OSBr)[CH-]C1  26.2 ± 0.8  20.3 ± 0.8
BrSOC1=CC1.CC(N)(N)S>>CC(N)(N)SSBr.O=C1CC1  30.7 ± 0.8  -50.5 ± 0.8
BrSOC1=CC1.CC(N)(N)S>>CC(N)(N)SC1(OSBr)CC1  37.4 ± 0.8  -52.7 ± 0.8
CC(C)(C=N)OC=N>>C=C(C)C=N.NC=O  44.1 ± 0.6  0.7 ± 0.6
CC(C)(C=N)OC=N>>CC(C)=CNNC=O  54.0 ± 0.6  10.2 ± 0.6
CC(C)(C=N)OC=N>>CC1(C)C=NC(N)O1  59.0 ± 0.6  -10.4 ± 0.6
CC(C)(C=N)OC=N>>CC(C)=C=N.NC=O  59.2 ± 0.6  10.2 ± 0.6
CC(C)(C=N)OC=N>>C=C(C)C=N.N=CO  62.0 ± 0.6  11.4 ± 0.6
C=NC/C(C#N)=C/CC>>C=NCN=C=C=CCC  57.0 ± 0.6  43.8 ± 0.6
C=NC/C(C#N)=C/CC>>C=NCC1=CCCC1=N  93.3 ± 0.6  -3.8 ± 0.6
C=NC/C(C#N)=C/CC>>CC/C=C1\C=NC=NC1  96.2 ± 2.1  -2.5 ± 0.6
C=CCC(=N)N.OCOC(O)=S>>CC(CC(=N)N)OCOC(O)=S  56.8 ± 0.8  -15.3 ± 0.8
c1ccc2[nH]ccc2c1>>C1=CC2=CC=NC2C=C1  58.2 ± 0.6  40.3 ± 0.6
CC1=C=C(Cl)COP1N>>C=C(Cl)C#CC.NP=O  14.6 ± 0.6  -4.3 ± 0.6
CC1=C=C(Cl)COP1N>>CC#CC(Cl)COP=N  40.9 ± 0.7  -2.1 ± 0.6
CC1=C=C(Cl)COP1N>>C/C(C#CCl)=P\N.C=O  46.2 ± 0.7  41.3 ± 0.6
CC1=C=C(Cl)COP1N>>CC(=C=C(Cl)CO)P=N  50.7 ± 0.6  17.3 ± 0.6
CC1=C=C(Cl)COP1N>>CC12C(Cl)=C1COP2N  59.5 ± 0.6  15.5 ± 0.6
CC1=C=C(Cl)COP1N>>CC(/C=C(\Cl)C=O)=P\N  77.5 ± 0.7  -13.2 ± 0.6
C1[SiH2]C2=C(OC2)P1>>C=C1[SiH2]CPC1=O  24.7 ± 0.5  -26.4 ± 0.5
C1[SiH2]C2=C(OC2)P1>>C1[SiH2]C2COC2=P1  59.8 ± 0.6  -4.6 ± 0.5
C1[SiH2]C2=C(OC2)P1>>OCC1=C=PC[SiH2]1  73.8 ± 0.5  20.5 ± 0.5
CN(O)C[C@H]1C[C@@H]1P>>CN(O)CCCC=P  69.0 ± 2.1  -5.5 ± 0.6
CN(O)C[C@H]1C[C@@H]1P>>CC(C=P)CN(C)O  70.7 ± 2.1  -7.2 ± 0.6